Partners for O=C=C[N+](=O)[O-]: lowest computed barriers found (electronic energies, gas phase; relative to separate molecules; ±0.6 kcal/mol)

| partner | products | barrier (kcal/mol) | reaction energy (kcal/mol) |
|---|---|---|---|
| trimethylphosphine | CP1(C)(C)OC(=O)C=[N+]1[O-] | 31.8 | -63.4 |
| hydrogen cyanide | N#CC(=O)/C=[N+](/[O-])O | 29.8 | -19.9 |
| boron trifluoride | O=[N+]=CC(=O)O[B-](F)(F)F | 7.1 | -4.9 |
| hydrogen chloride | O=C(Cl)/C=[N+](/[O-])O | 7.8 | -20.6 |
| silane | O=C/C=[N+](/[O-])O[SiH3] | 14.0 | -43.9 |
| formonitrile oxide | O=C=C=[N+]([O-])O/C=N\O | 29.9 | 4.0 |